Isomers by computed energy, kJ/mol (gas phase, no zero-point energy; best shapes found)

isomer,energy
C=C(C)N1SNSC1=C,0
C=C(N=C(C)C)SN=S,21 ± 9
CC1(C)CC(SN=S)=N1,35 ± 9

---

isomer,energy
FC1=CCCNC=C1,0
FC1=CCC=NCC1,15 ± 2
FC1=CCNCC=C1,39 ± 2
C=C/C(F)=C\CC=N,65 ± 2
FC1=CCN[C@H]2C[C@@H]12,66 ± 2
FC1=CCCN2CC12,78 ± 2

---

isomer,energy
C=NC(O)C(=C)OC(C)=N,0
C=NC(O/N=C/C)C(C)=O,99 ± 3
C=NC(O/N=C\C)C(=C)O,138 ± 3
C=N[C@H]1ON[C@@H](C)OC1=C,138 ± 3
C=N/C=C(\C)OC(C)N=O,192 ± 3

---

isomer,energy
C=CC1=NCC1=C,0
C#CC(=C)CN=C,60 ± 2
C=C1CN2CC=C12,177 ± 2
CC1=C2C=CN2C1,197 ± 2

---

isomer,energy
PC1=C(S)COC1,0
C=C(P)C(=S)OC,9 ± 2
COCC(=P)C=S,62 ± 2
COCC(P)=C=S,73 ± 2
COCC1=[PH]=C1S,131 ± 2
COC1C(P)=C1S,174 ± 2

---

isomer,energy
C=C(N)C(C)S(=O)O,0
C[C@H]1SOO[C@@]1(C)N,221 ± 2
C=C(N)C(C)SOO,268 ± 2